Computed reactions and their energies (gas phase, no zero-point energy; products apart; closed-shell steps only; machine-learned potential, ±0.6 kcal/mol)

CC[C:1](C[CH:3]=[N+]=[N-:4])=[O:2] → CC[C@@:1]12C[C@@H:3]1N=[N:4][O:2]2 (rearrangement): formed C1–C3, O2–N4; ΔE = 23 kcal/mol

C[CH2:1]C(=O)CC=[N+]=[N-:2] → C[CH:1]1C(=O)CC=N[NH:2]1 (rearrangement): broken C1–H3; formed C1–N2, N2–H3; ΔE = -17 kcal/mol

CCC(=O)[CH2:1]C=[N+]=[N-:2] → CCC(=O)/[CH:1]=C/N=[NH:2] ([1,4] hydrogen shift): broken C1–H3; formed N2–H3; ΔE = 7 kcal/mol

CC[C:2](=O)[CH2:1]C=[N+]=[N-:3] → CC[C:2](=O)/[N:3]=N\C=[CH2:1] ([1,4] shift of a group): broken C1–C2; formed C2–N3; ΔE = 10 kcal/mol

* * *

N/[C:3](C(CO)CC([CH3:1])=[O:2])=[CH:4]\O → N[C@@H:3]1[C@H](CO)CC(=[CH2:1])[O:2][C@H:4]1O (rearrangement): broken C1–H5; formed O2–C4, C3–H5; ΔE = 0 kcal/mol

CC(=O)C[CH:1](/C(N)=C/O)[CH2:2][OH:3] → CC(=O)C[CH2:1]/C(N)=C/O.[CH2:2]=[O:3] (loss of formaldehyde): broken C1–C2, O3–H4; formed C1–H4; ΔE = 20 kcal/mol